Computed reactant, transition state and product (gas phase, no zero-point energy; machine-learned potential, ±0.02 eV)

CCC(=S)OCOC → C/C=C(/S)OCOC ([1,3] hydrogen shift)

18
reactant, positions in Å
C 0.44 1.14 -2.02
C -0.94 1.28 -1.37
C -0.89 0.77 0.04
S -0.68 1.73 1.35
O -0.98 -0.57 0.03
C -0.85 -1.33 1.24
O 0.34 -2.03 1.24
C 1.48 -1.23 1.49
H 1.18 1.72 -1.48
H 0.41 1.50 -3.05
H 0.75 0.09 -2.04
H -1.67 0.70 -1.92
H -1.24 2.32 -1.35
H -0.93 -0.65 2.09
H -1.65 -2.06 1.22
H 1.64 -0.51 0.68
H 1.38 -0.68 2.43
H 2.33 -1.90 1.54

18
transition state, 2.59 eV above the reactant
C -0.29 0.50 -2.45
C -1.09 1.06 -1.30
C -1.08 0.47 -0.03
S -1.54 1.58 1.22
O -0.57 -0.73 0.14
C -0.28 -1.22 1.47
O 1.00 -1.71 1.50
C 1.98 -0.69 1.46
H 0.70 0.20 -2.12
H -0.18 1.25 -3.23
H -0.77 -0.37 -2.89
H -2.03 1.55 -1.55
H -1.08 2.17 -0.25
H -0.44 -0.40 2.17
H -0.95 -2.05 1.65
H 1.95 -0.15 0.51
H 1.83 0.02 2.27
H 2.95 -1.17 1.56

18
product, 0.72 eV relative to the reactant
C -0.36 -0.30 -2.33
C -0.97 0.62 -1.33
C -1.17 0.30 -0.05
S -1.85 1.41 1.17
O -0.99 -0.98 0.41
C -0.06 -1.18 1.46
O 1.26 -1.12 1.06
C 1.83 0.19 1.07
H -0.08 -1.25 -1.87
H 0.53 0.14 -2.77
H -1.06 -0.50 -3.15
H -1.28 1.60 -1.64
H -1.15 2.48 0.79
H -0.26 -0.47 2.26
H -0.24 -2.20 1.78
H 1.48 0.78 0.23
H 1.57 0.71 2.00
H 2.90 0.06 1.01

Changing bonds at start, saddle and product (Å; atoms numbered as listed): C2-H13 1.09, 1.52, 2.83; S4-H13 2.81, 1.65, 1.34